[R]CC(=O)O with hydrogen cyanide (addition): computed barriers against R (electronic energies, gas phase; relative to separate molecules; lowest routes found; ±0.6 kcal/mol)

R = carboxymethyl: C#N.O=C(O)CCC(=O)O → N=CO/C(O)=C/CC(=O)O

barrier, kcal/mol
C#N.O=C(O)CC1CO1 → N=CO/C(O)=C/C1CO1: 46.2
C#N.CSCC(=O)O → CS/C=C(\O)OC=N: 46.1
C#N.CN(C)CC(=O)O → CN(C)/C=C(\O)OC=N: 48.1
C#N.COCCC(=O)O → COC/C=C(\O)OC=N: 48.2
C#N.O=C(O)CC1CC1 → N=CO/C(O)=C/C1CC1: 45.5
C#N.O=C(O)COC(F)(F)F → N=CO/C(O)=C/OC(F)(F)F: 46.1
C#N.CC(=O)O → C=C(O)OC=N: 46.7
C#N.O=C(O)CCC(=O)O → N=CO/C(O)=C/CC(=O)O: 45.9
C#N.O=C(O)CCCO → N=CO/C(O)=C/CCO: 47.7